Calculated relative energies of isomers, kJ/mol (gas phase, no zero-point energy; best shapes found)

OC1=NCCC=N1 < O=C1NCC2CN12 < OC1=NCC2CN12 < C=C/N=C(/O)N=C
0, 23 ± 2, 75 ± 2, 88 ± 2

---

C[C@H]1C(=O)[C@@](C)(Cl)C[C@H]1C < C=C(Cl)C[C@@H](C)[C@@H](C)C=O < C=CCC(C)(Cl)/C(O)=C/C
0, 97 ± 3, 117 ± 3

---

N#CS[SiH2]CN < NC([SiH3])N=C=S < N#CSC(N)[SiH3] < NC1[SiH2]N[C]S1
0, 77 ± 2, 88 ± 2, 109 ± 2

---

C1NCC2=C(CC2)O1 < O=C1CCC12CNC2 < C=NCC1=C(O)CC1 < O=C=CCC1CNC1 < OC1=CCC12CNC2 < C=[NH+]CC1=C([O-])CC1
0, 6 ± 2, 16 ± 2, 17 ± 2, 65 ± 2, 142 ± 2

---

CC/C(=N\O)C(C)=C=S < CCC(=C=C=S)N(C)O < CCC(=C=C=[SH+])N(C)[O-] < CCC(=C=C[S-])[N+](C)=O
0, 83 ± 3, 110 ± 3, 239 ± 9

---

C=C(CO)C(=S)CF < FCC(=S)C1COC1 < FCC(S)=C1COC1 < F/C=C(/S)C1COC1
0, 45 ± 2, 55 ± 2, 57 ± 2